Computed activation energies (gas phase, electronic energies; relative to separate molecules; machine-learned potential, ±4 kJ/mol)

C=C1NC1(O)Br.O/C=C\C(O)=S
1. C[C@@]1(SC(=O)/C=C\O)N[C@@]1(O)Br; activation energy 75 kJ/mol
2. O=C(/C=C\O)SC[C@@H]1N[C@]1(O)Br; activation energy 122 kJ/mol
3. C=C1N[C@@]1(Br)O[C@@H](O)/C=C(\O)S; activation energy 206 kJ/mol